Addition, calculated (gas phase, electronic energies; relative to separate molecules; closed-shell steps only)

barrier in kcal/mol
BC.C#CCc1ccccn1 → CB/C=C/Cc1ccccn1: -2.7 ± 0.8
BC.Cc1ccccn1 → CBC1C=NC(C)=CC1: 14.1 ± 0.6
B.Oc1ccccn1 → B[C@H]1C=C[C@H](O)N=C1: 26.8 ± 0.6
C#CC1C=C1.C=NC1CC1=C → C=N[C@H]1C[C@H]1CC=C=C1C=C1: 32.2 ± 0.8
Fc1ccc(-c2ccccn2)cc1.O=[O+][O-] → OOOc1ccnc(-c2ccc(F)cc2)c1: 33.4 ± 2.3
Cl.Sc1ccccn1 → SC1=NC(Cl)C=CC1: 40.0 ± 0.6
C=COC.N#CCc1ccccn1 → CO[C@H](C)[C@@H]1C=CC=N/C1=C/C#N: 40.0 ± 0.9
BO.NCc1ccccn1 → NCC1=CCC=CN1BO: 40.4 ± 0.7
Br.FC(F)c1ccccn1 → FC(F)[C@H]1C=C[C@H](Br)C=N1: 41.0 ± 0.8
BO.ClCc1ccccn1 → OBC1C=CCC(CCl)=N1: 42.2 ± 0.7
O=C(O)c1ccccn1.c1ccoc1 → O=C(OC1C=COC1)c1ccccn1: 43.0 ± 1.0
FC(F)c1ccccn1.[SiH4] → FC(F)[C@H]1C=C[C@H]([SiH3])C=N1: 43.2 ± 0.8
BO.Brc1ccccn1 → OBN1C=CCC=C1Br: 44.0 ± 0.7
FC(F)(F)c1ccccn1.[SiH4] → FC(F)(F)C1=NCC=CC1[SiH3]: 44.0 ± 0.8
FC(F)c1ccccn1.[SiH4] → FC(F)C1([SiH3])C=CCC=N1: 45.2 ± 0.7
Brc1ccccn1.C1=CCC=C1 → Brc1cc(C2C=CCC2)ccn1: 45.7 ± 0.9
COc1ccccn1.[SiH4] → COC1([SiH3])C=CCC=N1: 48.5 ± 0.7
C=CO.Clc1ccccn1 → O=CC[C@H]1C=CC=N[C@@H]1Cl: 51.7 ± 0.7
BC.CP(C)c1ccccn1 → BCC1C=CCN=C1P(C)C: 54.3 ± 0.8
CC(=O)O.FCc1ccccn1 → CC(=O)OC1C=NC(CF)=CC1: 57.5 ± 0.8
[SiH4].c1ccc(-c2ccncc2)nc1 → [SiH3]C1(c2ccccn2)C=CNC=C1: 59.5 ± 1.0
F.c1ccc(C2CCC2)nc1 → FC1C=NC(C2CCC2)=CC1: 68.2 ± 0.8
CBC.c1ccc(-c2cccs2)nc1 → CBC[C@H]1C=C[C@H](c2cccs2)N=C1: 70.9 ± 1.0
C=C/C=C(/N)Cl.COCO → C=C[C@H](OCOC)[C@@H](N)Cl: 72.0 ± 0.7
C#CCc1ccccn1.CCO → C=C(Cc1ccccn1)C(C)O: 74.7 ± 2.2